Calculated reactions, lowest barriers found (electronic energies, gas phase; products apart; from a machine-learned potential, ±0.6 kcal/mol)

From C=NC(C)CSC=O
1. CC1=NCC(O)SC1; ΔE -9.5 kcal/mol, Ea = 53.8 kcal/mol
2. C=NC(=C)C.OC=S; ΔE 22.5 kcal/mol, Ea = 53.9 kcal/mol
3. C=NC(C)CS.[C-]#[O+]; ΔE 4.4 kcal/mol, Ea = 60.7 kcal/mol  (loss of carbon monoxide)
4. CC1CSCOC=N1; ΔE 0.2 kcal/mol, Ea = 71.1 kcal/mol